Calculated reactions, lowest barriers found (electronic energies, gas phase; reactants and products apart; closed-shell steps only; machine-learned potential)

reaction, barrier, reaction energy (kcal/mol)
C#N.N#CC1CCC1>>N=CN=C=C1CCC1,47 ± 1,21 ± 1
C#N.N#CC1CCC1>>C=NN=C=C1CCC1,65 ± 1,45 ± 1
C=CN(C)C.N#CC#N>>C=CN(C)/C(C#N)=N\C,69 ± 1,-15 ± 1
C=CN(C)C.N#CC#N>>C/N=C\C/C(C#N)=N\C,72 ± 1,-14 ± 1
C#N.CS>>CSC=N,53 ± 1,-12 ± 1
C#N.CS>>C/N=C\S,85 ± 1,-7 ± 1
C#N.CS>>CSC#N.[H][H],89 ± 2,10 ± 1
C#N.CS>>N=CCS,93 ± 1,-9 ± 1